Calculated reactions, lowest barriers found (gas phase, no zero-point energy; relative to separate molecules; machine-learned potential, ±0.9 kcal/mol)

Start: C=CC(=O)OC.c1ccncc1
- COC(=O)[C@@H]1C[C@@H]2C=C[C@H]1N=C2: activation energy 26 kcal/mol, energy change -5 kcal/mol  ([4+2] cycloaddition)
- COC(=O)[C@@H]1C[C@@H]2C=C[C@H]1C=N2: activation energy 27 kcal/mol, energy change -5 kcal/mol  ([4+2] cycloaddition)
- COC(=O)C1CN2C=CC1C=C2: activation energy 41 kcal/mol, energy change 15 kcal/mol  ([4+2] cycloaddition)
- COC1=CC[C@@H]2N=CC=C[C@@H]2O1: activation energy 45 kcal/mol, energy change 22 kcal/mol  ([4+2] cycloaddition)
- CO/C(O)=C/Cc1cccnc1: activation energy 51 kcal/mol, energy change 0 kcal/mol  (addition)
- C=C[C@@]1(OC)O[C@@H]2C=C[C@H]1C=N2: activation energy 53 kcal/mol, energy change 33 kcal/mol  ([4+2] cycloaddition)
- C=C(C(=O)OC)C1C=CCN=C1: activation energy 62 kcal/mol, energy change 9 kcal/mol  (addition)
- C=CC(=O)OCC1C=CCC=N1: activation energy 71 kcal/mol, energy change 8 kcal/mol  (addition)
- C=C=C(OC)OC1C=NC=CC1: activation energy 88 kcal/mol, energy change 63 kcal/mol  (addition)

Start: COC(=O)/C=C/C=O.c1ccncc1
- COC(=O)[C@@H]1[C@H]2C=C[C@H](N=C2)[C@H]1C=O: activation energy 26 kcal/mol, energy change -4 kcal/mol  ([4+2] cycloaddition)
- COC1=C[C@@H](C=O)[C@@H]2C=CC=N[C@@H]2O1: activation energy 51 kcal/mol, energy change 21 kcal/mol  ([4+2] cycloaddition)